Lowest calculated barriers found (electronic energies, gas phase; products apart; closed-shell steps only; ±3 kJ/mol)

Start: CC[C@@H](C)[C@H](C)[C@@H](N)OC

| product | barrier (kJ/mol) | reaction energy (kJ/mol) | kind |
|---|---|---|---|
| CCC(C)CC.COC=N | 427 | 41 |  |